Calculated reaction energies (gas phase, no zero-point energy; reactants and products apart)

# C=NC(C)(C)C1(C)CCC1=O

| product | reaction energy (kJ/mol) | kind |
|---|---|---|
| CC1(C)NCOC2=CCC21C | 37 ± 3 |  |
| C=[N+]1CCC([O-])=C(C)C1(C)C | 131 ± 4 | [1,3] shift of a group |
| C=NC(C)(C)[C@]1(C)C[C@@H]1C=O | 42 ± 3 |  |

# CCC(N)(CF)PC

| product | reaction energy (kJ/mol) | kind |
|---|---|---|
| CC/C(CF)=P\C.N | 58 ± 2 | loss of ammonia |
| C/C=C(\CF)PC.N | 63 ± 2 | loss of ammonia |

# CC=C=C1N[C@H]1[C@H](Cl)Br

| product | reaction energy (kJ/mol) | kind |
|---|---|---|
| C/C=C1/C(=N)[C@H]1[C@H](Cl)Br | -55 ± 3 | [1,3] shift of a group |
| C/C=C1/[C@H]2[C@H]([C@H](Cl)Br)N12 | 7 ± 3 |  |
| C/C=C1\[C@H]2[C@H]([C@H](Cl)Br)N12 | 9 ± 3 |  |

# [S+]#CC1=P2=[B-](S)OC1CO2

| product | reaction energy (kJ/mol) | kind |
|---|---|---|
| S=C1B(S)OC2COP=C12 | -49 ± 3 | [1,3] shift of a group |
| [O-]B(S)P1OCC=C1C#[S+] | 179 ± 9 | ring opening |
| S=BOC1COP=C1C=S | -24 ± 3 |  |
| S[B-]1=P(=C=C=[SH+])OC=CO1 | 90 ± 3 |  |
| O=CC1OB(S)P=C1C=S | 14 ± 3 |  |
| [SH+]=C1S[B-]23OC4COP2C143 | 170 ± 3 |  |

# C=C1SS1.CC1(S)OOO1

| product | reaction energy (kJ/mol) | kind |
|---|---|---|
| CC([O-])(S)OOCC1=[S+]S1 | -51 ± 9 |  |

# CO[C@H](O)[C@H](C)CS

| product | reaction energy (kJ/mol) | kind |
|---|---|---|
| CC(C=O)CS.CO | 58 ± 2 | loss of methanol |
| C=S.CCC(O)OC | 113 ± 2 |  |

# C/N=C1\COC1S

| product | reaction energy (kJ/mol) | kind |
|---|---|---|
| C/N=C(/C=S)CO | -44 ± 2 |  |
| C/N=C1\SC1OC | -2 ± 2 |  |
| CNC1=C(S)OC1 | 36 ± 2 | [1,3] hydrogen shift |

# CCC(O)(F)Cl.NC=C=NCCl

| product | reaction energy (kJ/mol) | kind |
|---|---|---|
| CCC(=O)F.NC/C(Cl)=N/CCl | -136 ± 4 |  |